[R]CC(O)(C#C)OC (loss of methanol): calculated barriers for 6 substituents R (gas phase, no zero-point energy; lowest routes found)

R = methoxymethyl: C#CC(O)(CCOC)OC → C#CC(=O)CCOC.CO

barrier, kJ/mol
C#CC(O)(CC(F)F)OC → C#CC(=O)CC(F)F.CO: 179 ± 3
C#CC(O)(CCC(=O)O)OC → C#CC(=O)CCC(=O)O.CO: 181 ± 2
C#CC(C)(O)OC → C#CC(C)=O.CO: 183 ± 1
C#CC(O)(CC(=C)C)OC → C#CC(=O)CC(=C)C.CO: 189 ± 2
C#CC(O)(CCOC)OC → C#CC(=O)CCOC.CO: 190 ± 2
C#CC(O)(CSC)OC → C#CC(=O)CSC.CO: 190 ± 3